Computed reactions, easiest found (electronic energies, gas phase; relative to separate molecules; products apart, ions in contact; closed-shell steps only; from a machine-learned potential)

Start: CC1=C(C)C(C)COC1=S
1. C/C=C(\C)C(C)=C=S.C=O; barrier 67.4 ± 0.7 kcal/mol, energy change 46.9 ± 0.7 kcal/mol  (retro-[4+2] cycloaddition)
2. CC(=C=S)/C(C)=C(/C)CO; barrier 68.8 ± 0.7 kcal/mol, energy change 30.3 ± 0.7 kcal/mol
3. C=C(C)/C(C)=C(/C)C(=O)S; barrier 69.0 ± 0.7 kcal/mol, energy change 9.6 ± 0.7 kcal/mol
4. C/C(C=S)=C(\C)C(C)C=O; barrier 75.9 ± 0.7 kcal/mol, energy change 16.9 ± 0.7 kcal/mol

* * *

Start: CC(F)(Br)N=O.CC/C=C(\O)S
1. CC[C@H](C(O)=S)N(O)[C@](C)(F)Br; barrier 16.6 ± 0.9 kcal/mol, energy change -40.5 ± 0.8 kcal/mol  (addition)

* * *

Start: CCOON
1. CC[O-].[NH2+]=O; barrier 18.0 ± 2.0 kcal/mol, energy change 13.9 ± 2.0 kcal/mol  (dissociation)
2. CCO.N=O; barrier 18.1 ± 2.0 kcal/mol, energy change -23.6 ± 0.3 kcal/mol  (loss of ethanol)
3. CC=O.N=O.[H][H]; barrier 39.1 ± 0.4 kcal/mol, energy change 0.1 ± 2.0 kcal/mol